C/C=C/O with 10 partners: lowest calculated barriers found (electronic energies, gas phase; relative to separate molecules; closed-shell steps only; ±0.5 kcal/mol)

| partner | products | barrier (kcal/mol) | reaction energy (kcal/mol) |
|---|---|---|---|
| phosphaethene | CPC(C)C=O | 6 | -39 |
| nitrone | C[C@@H]1CN(C)O[C@H]1O | 18 | -36 |
| hydroxyborane | CC(BO)CO | 11 | -29 |
| methanol | CCC(O)OC | 49 | -23 |
| trimethylamine | CCC(O)CN(C)C | 92 | -22 |
| formic acid | CC(C=O)C(O)O | 22 | -11 |
| ozone | C[C@@H]1OOO[C@H]1O | 0 | -63 |
| 1,3-butadiene | C[C@@H]1CC=CC[C@H]1O | 25 | -42 |
| ethanol | CCOC(C)CO | 60 | -16 |
| N,N-dimethylvinylamine | C[C@@H](C=O)[C@H](C)N(C)C | 20 | -27 |